Hydrogen shift, calculated barrier (gas phase, electronic energies; closed-shell steps only; machine-learned potential, ±0.6 kcal/mol)

barrier in kcal/mol
CC1=C(C)C(Cl)=CCN1>>CC1=[NH+][CH-]C=C(Cl)C1C  47.2
S=C1NCCC2=C1OC2>>[S-]C1=C2OCC2CC=[NH+]1  60.1
S=C1NCCC2=C1OC2>>[S-]C1=C2OCC2=CC[NH2+]1  61.4
C/N=C1\CC(C)CN1C>>C[N-]C1=CC(C)C[NH+]1C  78.9
CSN1CCC(=O)N1>>CSN1[CH-]CC(=O)[NH2+]1  87.8
ClCN1CC[SiH2]S1>>ClC[NH+]1CC[SiH-]S1  60.3